Loss of fluoromethane, calculated (gas phase, electronic energies; closed-shell steps only; machine-learned potential)

(barrier; kcal/mol)
CCC(F)(OC)S[SiH3]>>CCC(=O)S[SiH3].CF  75 ± 1
CC(C)(CF)C1=CC1>>CC(C)=C1C=C1.CF  80 ± 2
C#CC(F)(F)OC>>C#CC(=O)F.CF  75 ± 1
CC(=O)[C@H]1C(=O)NC(=O)[C@@H]1CF>>CC(=O)C1=CC(=O)NC1=O.CF  92 ± 2